Computed reactions, easiest found (gas phase, no zero-point energy; reactants and products apart; closed-shell steps only; from a machine-learned potential, ±0.03 eV)

**C=C(C)C1(O)CCOC1=N**
* C=C(C)C1([O-])CCOC1=[NH2+], reaction energy 1.29 eV; barrier 1.42 eV
* CC(C)=C(O)CCOC#N, reaction energy 0.70 eV; barrier 2.57 eV
* C=C(C)C(=O)CCO.[C-]#[NH+], reaction energy 1.38 eV; barrier 3.08 eV
* C=C(C)C(=O)C(=N)OCC, reaction energy 0.23 eV; barrier 3.99 eV
* C=C(C)C(O)(C=N)CC=O, reaction energy 0.54 eV; barrier 4.20 eV
* C[C@@H]1CN=C2OCC[C@@]21O, reaction energy -0.15 eV; barrier 4.31 eV
**C=C/C(CO)=C(\O)CCl**
* C/C=C(/CO)C(=O)CCl, reaction energy -0.31 eV; barrier 1.09 eV
* OCC1=CCC1(O)CCl, reaction energy 0.35 eV; barrier 2.18 eV
* C=CC(=C)/C(O)=C\Cl.O, reaction energy 0.63 eV; barrier 2.84 eV
* O/C(CCl)=C1\CCOC1, reaction energy -0.28 eV; barrier 3.24 eV
**CNCC(C)N.O=C=S**
* CC(N)CN(C)C(O)=S, reaction energy -0.23 eV; barrier 1.75 eV
* CNCC(C)NC(O)=S, reaction energy -0.13 eV; barrier 1.82 eV
* CNC(=O)SCC(C)N, reaction energy -0.47 eV; barrier 2.99 eV
* CNCC(C)(N)C(=O)S, reaction energy 0.15 eV; barrier 3.41 eV
* CC(N)CNCC(O)=S, reaction energy 0.38 eV; barrier 3.98 eV
**CCO/C(C)=C(/Br)OCOS**
* C=[O+][S-].CCOC(C)C(=O)Br, reaction energy 0.98 eV; barrier 1.82 eV
**C/N=C/CN.C1=CP2CN2C1**
* C=N[C@@H](CN)[C@@H]1CN2CP2C1, reaction energy -0.89 eV; barrier 1.46 eV
* C=N[C@@H](CN)[C@H]1CCN2CP12, reaction energy -0.88 eV; barrier 1.51 eV
* CN(/C=C\N)C1CCN2CP12, reaction energy -0.66 eV; barrier 1.59 eV
**C[C@@]1(CO)C[C@@]1(O)F**
* C=C(C)CC(=O)F.O, reaction energy -0.83 eV; barrier 1.77 eV
* CC1(CO)CC1=O.F, reaction energy 0.86 eV; barrier 2.30 eV
* CC(C)(CO)C(=O)F, reaction energy -1.32 eV; barrier 2.89 eV
* CC(CO)CC(=O)F, reaction energy -1.33 eV; barrier 3.01 eV
* C=C(C)C(O)(F)CO, reaction energy -0.58 eV; barrier 3.34 eV
* C=O.C[C@H]1C[C@@]1(O)F, reaction energy 0.95 eV; barrier 3.97 eV
**CN(C)SC#N**
* C=NC.N=C=S, reaction energy 0.25 eV; barrier 2.02 eV
**CCO[C@@H](N)[C@H](C)N**
* CC(N)C=N.CCO, reaction energy 0.80 eV; barrier 2.45 eV
* C/C(N)=C\N.CCO, reaction energy 0.85 eV; barrier 2.86 eV
* CCO/C=C(/C)N.N, reaction energy 0.68 eV; barrier 3.63 eV